Loss of fluoromethane, calculated (gas phase, no zero-point energy; products apart; closed-shell steps only; ±2 kJ/mol)

(reaction energy; kJ/mol)
FCO/C=N\C=S → CF.O=CN=C=S: -22
CCC(F)(OC)OC → CCC(=O)OC.CF: 1
COC(C)(F)OCO → CC(=O)OCO.CF: -3
N=C(CN)CF → CF.N#CCN: 37